Reactions found by calculation (electronic energies, gas phase; reactants and products apart; closed-shell steps only; machine-learned potential)

C[C:4]#[C:3][CH2:2]C(CC1CC1)=[O:1] → C[c:4]1[o:1]c(CC2CC2)[cH:2][cH:3]1 (rearrangement): broken C2-H5; formed O1-C4, C3-H5; reaction energy -30 ± 1 kcal/mol   barrier 60 ± 1 kcal/mol

C[C:4]#C[CH2:3][C:1](CC1CC1)=[O:2] → C[C:4]1=C=[CH:3][CH:1](CC2CC2)[O:2]1 (rearrangement): broken C3-H5; formed C1-H5, O2-C4; reaction energy 37 ± 1 kcal/mol   barrier 65 ± 1 kcal/mol

CC#C[CH2:2]C(CC1CC1)=[O:1] → CC#C/[CH:2]=C(/CC1CC1)[OH:1] ([1,3] hydrogen shift): broken C2-H3; formed O1-H3; reaction energy 2 ± 1 kcal/mol   barrier 68 ± 1 kcal/mol

C[C:3]#[C:2][CH2:1]C(=O)CC1CC1 → C[C:3]1=[CH:2][CH:1]1C(=O)CC1CC1 (rearrangement): broken C1-H4; formed C1-C3, C2-H4; reaction energy 16 ± 1 kcal/mol   barrier 71 ± 1 kcal/mol

CC#CCC([CH2:1][CH:3]1C[CH2:4]1)=[O:2] → C1[CH:3]=[CH:4]1.CC#CCC(=[CH2:1])[OH:2] (fragmentation): broken C1-C3, C4-H5; formed O2-H5; reaction energy 62 ± 1 kcal/mol   barrier 78 ± 1 kcal/mol

CN1CCC[C@H:1]2C[C@@:2]12[F:3] → CN1CCC[C:1]2=[C:2]1C2.[FH:3] (loss of hydrogen fluoride): broken C1-H4, C2-F3; formed F3-H4; reaction energy 44 ± 1 kcal/mol   barrier 57 ± 1 kcal/mol

CN1CCC[C@H:1]2[CH2:2][C@@:3]12F → CN1CCC[C:1](=[CH2:2])[CH:3]1F (rearrangement): broken C1-H4, C2-C3; formed C3-H4; reaction energy -16 ± 1 kcal/mol   barrier 63 ± 1 kcal/mol

C[N:1]1CCC[C@@H]2[C@@]1(F)[CH2:2]2 → C[NH+:1]1CCCC2C1(F)[CH-:2]2 (hydrogen shift): broken C2-H3; formed N1-H3; reaction energy 60 ± 1 kcal/mol   barrier 68 ± 1 kcal/mol

CN1CC[CH2:1][C@H:2]2[CH2:3][C@@:4]12F → CN1CC[CH2:1][C:4]1(F)[CH:2]=[CH2:3] (rearrangement): broken C1-C2, C3-C4; formed C1-C4; reaction energy -14 ± 1 kcal/mol   barrier 78 ± 2 kcal/mol

CN1CCC[C@H:1]2[CH2:2][C@@:3]12F → CN1CCC[CH2:1][CH:2]=[C:3]1F (rearrangement): broken C1-C3, C2-H4; formed C1-H4; reaction energy -10 ± 1 kcal/mol   barrier 80 ± 1 kcal/mol

CN1CCC[C@H]2[CH2:1][C@:2]21[F:3] → CN1CCCC2[CH:1]=[C:2]21.[FH:3] (loss of hydrogen fluoride): broken C1-H4, C2-F3; formed F3-H4; reaction energy 41 ± 1 kcal/mol   barrier 81 ± 1 kcal/mol

FC(F)(F)c1ccc(CC(=[O:1])[CH3:2])cc1 → FC(F)(F)c1ccc(CC([OH:1])=[CH2:2])cc1 ([1,3] hydrogen shift): broken C2-H3; formed O1-H3; reaction energy 11 ± 1 kcal/mol   barrier 70 ± 1 kcal/mol

C[C:2]([CH2:1]c1ccc(C(F)(F)F)c[cH:4]1)=[O:3] → C[C@@H:2]1[CH:1]=C2C=CC(C(F)(F)F)=C[C@H:4]2[O:3]1 (rearrangement): broken C1-H5; formed C2-H5, O3-C4; reaction energy 36 ± 1 kcal/mol   barrier 83 ± 2 kcal/mol

CC(=O)[CH2:1]c1ccc(C(F)(F)F)c[cH:2]1 → CC(=O)/[CH:1]=C1/C=CC(C(F)(F)F)=C[CH2:2]1 (hydrogen shift): broken C1-H3; formed C2-H3; reaction energy 25 ± 1 kcal/mol   barrier 91 ± 1 kcal/mol

CC(OCN)[NH2:1].F/[CH:2]=[CH:3]/C1CN1 → C[C@H](OCN)[NH:1][C@H:3]([C@H]1CN1)[CH2:2]F (addition): broken N1-H4; formed N1-C3, H4-C2; reaction energy -16 ± 1 kcal/mol   barrier 62 ± 1 kcal/mol

F/C=C/C1[CH2:2][NH:3]1.NCOC(N)[CH3:1] → NCO[C@H](N)[CH2:1][CH2:2][C@H](/C=C/F)[NH2:3] (two become one): broken C1-H4, C2-N3; formed C1-C2, H4-N3; reaction energy -33 ± 1 kcal/mol   barrier 92 ± 2 kcal/mol